Calculated reactions (gas phase, no zero-point energy; products apart; machine-learned potential)

reactant: CCC/C(=N/[SH:1])[CH:2](F)[NH2:3]
product: CCC/C(N=[S:1])=[CH:2]\F.[NH3:3]
bonds: broken S1-H4, C2-N3; formed N3-H4
barrier: 189 ± 3 kJ/mol
reaction energy: 148 ± 9 kJ/mol